Calculated reactions, lowest barriers found (gas phase, electronic energies; products apart; closed-shell steps only; ±3 kJ/mol)

**CSC(=S)Cc1ccccc1**

| product | barrier (kJ/mol) | reaction energy (kJ/mol) |
|---|---|---|
| CSC(=S)/C=C1\C=CC=CC1 | 365 | +122 |
| S=C1CC2=CC(C=CC2)CS1 | 402 | +206 |
| S=C1CC2(C=CC=CC2)CS1 | 443 | +68 |
| C=S.S=CCc1ccccc1 | 458 | +164 |